Calculated reactions, lowest barriers found (gas phase, electronic energies; reactants and products apart; closed-shell steps only; machine-learned potential)

{
 "reactant": "C=CNC(C)CC(=C)C",
 "reactions_kcal_mol": [
  {
   "product": "C=C1CCCNC(C)C1",
   "barrier": 51,
   "reaction_energy": -11,
   "error": 2
  },
  {
   "product": "C=C(C)/C=C/C.C=CN",
   "barrier": 74,
   "reaction_energy": 15,
   "error": 1
  },
  {
   "product": "C=CN1C[C@H](C)C[C@@H]1C",
   "barrier": 95,
   "reaction_energy": -13,
   "error": 1
  },
  {
   "product": "C=C(C)C.C=C/N=C/C",
   "barrier": 97,
   "reaction_energy": 17,
   "error": 1
  },
  {
   "product": "C=CN[C@H]1CC[C@@H](C)C1",
   "barrier": 111,
   "reaction_energy": -14,
   "error": 1
  }
 ]
}

* * *

{
 "reactant": "N#CC(O)ON.O=C(Br)CCl",
 "reactions_kcal_mol": [
  {
   "product": "N#C[C@H](O)ON[C@](O)(Br)CCl",
   "barrier": 37,
   "reaction_energy": -9,
   "error": 1,
   "type": "addition"
  }
 ]
}

* * *

{
 "reactant": "CO[SiH2]CCl",
 "reactions_kcal_mol": [
  {
   "product": "COC[SiH2]Cl",
   "barrier": 54,
   "reaction_energy": 4,
   "error": 1
  },
  {
   "product": "CO[SiH](C)Cl",
   "barrier": 55,
   "reaction_energy": -47,
   "error": 1
  },
  {
   "product": "C[OH+][SiH2][CH-]Cl",
   "barrier": 72,
   "reaction_energy": 69,
   "error": 1,
   "type": "[1,3] hydrogen shift"
  },
  {
   "product": "C=O.[SiH3]CCl",
   "barrier": 78,
   "reaction_energy": 48,
   "error": 1,
   "type": "loss of formaldehyde"
  },
  {
   "product": "C=[SiH]OC.Cl",
   "barrier": 79,
   "reaction_energy": 35,
   "error": 2,
   "type": "loss of hydrogen chloride"
  },
  {
   "product": "CO/[SiH]=C\\Cl.[H][H]",
   "barrier": 82,
   "reaction_energy": 58,
   "error": 1,
   "type": "loss of hydrogen"
  },
  {
   "product": "ClC[SiH]1CO1.[H][H]",
   "barrier": 88,
   "reaction_energy": 48,
   "error": 1,
   "type": "loss of hydrogen"
  },
  {
   "product": "C[SiH2]OCCl",
   "barrier": 89,
   "reaction_energy": -7,
   "error": 1
  },
  {
   "product": "C.O=[SiH]CCl",
   "barrier": 90,
   "reaction_energy": 19,
   "error": 1,
   "type": "loss of methane"
  }
 ]
}

* * *

{
 "reactant": "C=C1CC12CN2.C=C=CC1C=C1",
 "reactions_kcal_mol": [
  {
   "product": "C[C@]1(CC#CC2C=C2)C[C@@]12CN2",
   "barrier": 32,
   "reaction_energy": -39,
   "error": 1,
   "type": "addition"
  },
  {
   "product": "C#C[C@H](C[C@@H]1C[C@@]12CN2)C1C=C1",
   "barrier": 33,
   "reaction_energy": -34,
   "error": 1,
   "type": "addition"
  }
 ]
}

* * *

{
 "reactant": "Nc1ccc(CO[SiH3])cc1",
 "reactions_kcal_mol": [
  {
   "product": "N=C1C=CC(CO[SiH3])=CC1",
   "barrier": 81,
   "reaction_energy": 27,
   "error": 1,
   "type": "[1,3] hydrogen shift"
  }
 ]
}

* * *

{
 "reactant": "CS(=O)(=O)CO[SiH2]CCO",
 "reactions_kcal_mol": [
  {
   "product": "CS(=O)CO[SiH](O)CCO",
   "barrier": 52,
   "reaction_energy": -31,
   "error": 1
  },
  {
   "product": "C=S(=O)(O)CO[SiH2]CCO",
   "barrier": 67,
   "reaction_energy": 49,
   "error": 1,
   "type": "[1,3] hydrogen shift"
  },
  {
   "product": "C=C[SiH2]OCS(C)(=O)=O.O",
   "barrier": 67,
   "reaction_energy": 14,
   "error": 1,
   "type": "loss of water"
  },
  {
   "product": "CS(=O)(O)=CO[SiH2]CCO",
   "barrier": 72,
   "reaction_energy": 56,
   "error": 1,
   "type": "[1,3] hydrogen shift"
  },
  {
   "product": "C=O.C[SiH2]OCS(C)(=O)=O",
   "barrier": 90,
   "reaction_energy": 17,
   "error": 1,
   "type": "loss of formaldehyde"
  }
 ]
}

* * *

{
 "reactant": "P[C@H]1OCN=C[C@H]1Cl",
 "reactions_kcal_mol": [
  {
   "product": "C=N/C=C/Cl.O=CP",
   "barrier": 52,
   "reaction_energy": 30,
   "error": 1,
   "type": "retro-[4+2] cycloaddition"
  },
  {
   "product": "Cl.PC1C=CN=CO1",
   "barrier": 57,
   "reaction_energy": 7,
   "error": 1,
   "type": "loss of hydrogen chloride"
  },
  {
   "product": "OC/N=C\\C(Cl)C=P",
   "barrier": 58,
   "reaction_energy": 14,
   "error": 1
  },
  {
   "product": "C=N/C=C(/Cl)C(O)P",
   "barrier": 71,
   "reaction_energy": 11,
   "error": 1
  },
  {
   "product": "C=NCC(Cl)C(=O)P",
   "barrier": 74,
   "reaction_energy": 3,
   "error": 1
  }
 ]
}

* * *

{
 "reactant": "CC(N)CSC#CCl",
 "reactions_kcal_mol": [
  {
   "product": "C=C(C)N.S=C=CCl",
   "barrier": 36,
   "reaction_energy": 4,
   "error": 1
  },
  {
   "product": "CC1CS/C(=[C-]\\Cl)[NH2+]1",
   "barrier": 36,
   "reaction_energy": 22,
   "error": 1,
   "type": "ring closure (ring of 5)"
  },
  {
   "product": "CC([NH3+])[CH-]SC#CCl",
   "barrier": 61,
   "reaction_energy": 54,
   "error": 1,
   "type": "[1,3] hydrogen shift"
  }
 ]
}